Calculated relative energies of isomers, kJ/mol (gas phase, no zero-point energy; best shapes found; ±2 kJ/mol)

N#CCc1cccc(F)c1 < C=C1C=CC(C#N)C(F)=C1 < Fc1cccc(C2C=N2)c1 < C=C(F)/C=C\C=C=CC#N
0, 123, 171, 268

O=C(CF)CCBr < FC1(CBr)CCO1 < FCC1(Br)CCO1 < FC[C@@H]1OC[C@@H]1Br
0, 46, 76, 104